[1,5] hydrogen shift, calculated barrier (electronic energies, gas phase; closed-shell steps only; from a machine-learned potential)

barrier in kcal/mol
N/C(F)=C\N=O>>N=C(F)/C=N\O  1 ± 1
O=C/C(=C/O)C1=NN1>>O=C/C(=C/[O-])C1=N[NH2+]1  13 ± 1
COC1=CCC(C)=C1[SiH3]>>COC1=C([SiH3])C(C)=CC1  36 ± 1
C/N=C(\C#CO)OC>>C=NC(=C=CO)OC  36 ± 1
C=C1CCCN=N1>>CC1=NN=CCC1  58 ± 1
C#CN(N=C)C(=O)C(C)S>>C=C=[N+](N=C)/C([O-])=C(/C)S  59 ± 1
CC1=C(O)CCO/C1=C\F>>CC1=C(CF)OCC=C1O  68 ± 1
C=C/N=N/C1CC1>>C/C=N\N=C1CC1  70 ± 2
C#C/C(S)=C(\C)CC>>C=C=C(S)/C(C)=C\C  78 ± 1
O=C1CC=C1C(Cl)=C=S>>O=C1C=C/C1=C(\Cl)C=S  85 ± 1